Calculated reactions and barriers (gas phase, electronic energies; reactants and products apart; closed-shell steps only)

O=C(O)CC1C=C[CH2:1][O:3][O:2]1 → O=C(O)CC(/C=C\[CH:1]=[O:3])[OH:2] (rearrangement): broken C1–H4, O2–O3; formed O2–H4; barrier 183 ± 9 kJ/mol, ΔE -235 ± 2 kJ/mol

O=C(O)C[CH:3]1C=[CH:2][CH2:1][O:5][O:4]1 → O=C(O)C/[C:3](=C/[CH2:2][CH:1]=[O:5])[OH:4] (rearrangement): broken C1–H6, C3–H7, O4–O5; formed C2–H6, O4–H7; barrier 235 ± 2 kJ/mol, ΔE -250 ± 2 kJ/mol

O=C(O)C[CH:3]1[CH:2]=C[CH2:1][O:5][O:4]1 → O=C(O)C[C:3]([CH2:2]/C=[CH:1]\[OH:5])=[O:4] (rearrangement): broken C1–H6, C3–H7, O4–O5; formed C2–H7, O5–H6; barrier 245 ± 2 kJ/mol, ΔE -263 ± 2 kJ/mol

O[C:3](CC1OO[CH2:1]C=[CH:2]1)=[O:4] → O[C@H:3]1C[C@@H]2OO[CH:1]=C[C@@H:2]2[O:4]1 (rearrangement): broken C1–H5; formed C2–O4, C3–H5; barrier 325 ± 2 kJ/mol, ΔE +64 ± 2 kJ/mol

O=C(O)[CH2:3]C1OOC[CH:1]=[CH:2]1 → O=C(O)[C@@H:3]1[C@@H]2OOC[CH2:1][C@@H:2]21 (rearrangement): broken C3–H4; formed C1–H4, C2–C3; barrier 358 ± 9 kJ/mol, ΔE +49 ± 2 kJ/mol

BrO[C:1]1=[N:2]CC1.CP(C)SC[NH2:3] → CP(C)SC[NH:3][C:1]1(OBr)CC[NH:2]1 (addition): broken N3–H4; formed C1–N3, N2–H4; barrier 192 ± 4 kJ/mol, ΔE -59 ± 4 kJ/mol

CN1N[C:1](C)=C(Br)[O:2][C:3]12[CH2:4][O:5]2 → CN1N[C:1](C)(C(Br)=[O:2])[O:5][C:3]1=[CH2:4] (rearrangement): broken O2–C3, C4–O5; formed C1–O5; barrier 188 ± 4 kJ/mol, ΔE -123 ± 3 kJ/mol

CC1=C(Br)[O:1][C:2]2(N(C)N1)[CH2:3][O:4]2 → C/C(=[NH+]/N(C)[C:2](=[CH2:3])[O-:4])C(Br)=[O:1] (rearrangement): broken O1–C2, C3–O4; barrier 201 ± 10 kJ/mol, ΔE +37 ± 9 kJ/mol

C[C:1]1=C(Br)[O:2][C:3]2(CO2)[N:4]([CH3:5])N1 → C[C:1](N/[N:4]=[C:3]1\CO1)(C(Br)=[O:2])[CH3:5] (rearrangement): broken O2–C3, N4–C5; formed C1–C5; barrier 294 ± 3 kJ/mol, ΔE -29 ± 3 kJ/mol

CC(=[CH2:1])[C:2](=O)[CH:3](C)[CH2:4]C → C/[CH:3]=[CH:4]\C.CC([CH3:1])=[C:2]=O (fragmentation): broken C2–C3, C4–H5; formed C1–H5; barrier 291 ± 2 kJ/mol, ΔE +130 ± 2 kJ/mol

CC[CH:3]([C:2](=O)C(C)=[CH2:1])[CH3:4] → CC([CH3:1])=[C:2]=O.CC[CH:3]=[CH2:4] (fragmentation): broken C2–C3, C4–H5; formed C1–H5; barrier 293 ± 2 kJ/mol, ΔE +136 ± 2 kJ/mol

CC(C[CH3:3])C(=O)[C:2](C)=[CH2:1] → CC1C[CH2:3][C:2](C)([CH3:1])C1=O (rearrangement): broken C3–H4; formed C1–H4, C2–C3; barrier 408 ± 2 kJ/mol, ΔE -75 ± 2 kJ/mol